Calculated reaction energies (gas phase, no zero-point energy; reactants and products apart; machine-learned potential)

reactant: C/C(=[NH+]\[O-])C(=O)CN
product: C=C(NO)C(=O)CN
reaction energy: 10.3 ± 0.6 kcal/mol

reactant: CO[C@]12COC[C@H](S1)[C@H]2F
product: COC1=COC[C@H](S)[C@H]1F
reaction energy: -2.7 ± 0.7 kcal/mol

reactant: CO[C@]12COC[C@H](S1)[C@H]2F
product: C/[O+]=C1\COC[C@H]([S-])[C@H]1F
reaction energy: 43.5 ± 2.1 kcal/mol

reactant: CO[C@]12COC[C@H](S1)[C@H]2F
product: COC(=S)COC/C=C\F
reaction energy: 10.3 ± 0.7 kcal/mol

reactant: CO[C@]12COC[C@H](S1)[C@H]2F
product: CO[C@@]1(S)COC=C[C@H]1F
reaction energy: -2.6 ± 0.7 kcal/mol

reactant: OC[C@H]([SiH3])CN1C[C@@H]1O
product: O=CCNCC([SiH3])CO
reaction energy: -15.4 ± 0.6 kcal/mol

reactant: OC[C@H]([SiH3])CN1C[C@@H]1O
product: [CH2-]/[N+](=C\O)CC([SiH3])CO
reaction energy: 24.8 ± 0.6 kcal/mol

reactant: OC[C@H]([SiH3])CN1C[C@@H]1O
product: C/C(O)=N\CC([SiH3])CO
reaction energy: -29.5 ± 0.6 kcal/mol

reactant: OC[C@H]([SiH3])CN1C[C@@H]1O
product: CN(C=O)CC([SiH3])CO
reaction energy: -30.4 ± 0.6 kcal/mol

reactant: OC[C@H]([SiH3])CN1C[C@@H]1O
product: C=O.OC1CN1CC[SiH3]
reaction energy: 20.8 ± 0.6 kcal/mol

reactant: FC12CC1=N2.N=C=C(F)C=O
product: N=C=C(F)[C@H](O)N1C2=C[C@@]21F
reaction energy: 8.3 ± 0.9 kcal/mol